Loss of carbon monoxide, calculated (gas phase, electronic energies; products apart; closed-shell steps only; machine-learned potential, ±3 kJ/mol)

(reaction energy; kJ/mol)
C=C/C=C(/N=C/C)C(F)=C=O → C/C=N/C1=C(F)CC=C1.[C-]#[O+]: -108
CC(C)(C)CCC(F)=C=O → C=C(F)CC(C)(C)C.[C-]#[O+]: -69
O=C(Br)C1(S)CC1 → C=C(S)CBr.[C-]#[O+]: 10
CC1NCCN=C1C(=O)Cl → CC1NCCN=C1Cl.[C-]#[O+]: 25
CC(C)(C)CCC(F)=C=O → CC(C)(C)C/C=C\F.[C-]#[O+]: -57